Isomers by computed energy, kcal/mol (electronic energies, gas phase; best shapes found; ±0.7 kcal/mol)

| isomer | energy |
|---|---|
| CC(N)(N)C(N)SCN | 0 |
| CC(N)(N)C([S-])[NH2+]CN | 11 |
| CC(N)([NH3+])[C-](N)SCN | 54 |

---

| isomer | energy |
|---|---|
| CC1ON=C(N)C(=O)CS1 | 0 |
| CC1ONC(=N)C(=O)CS1 | 7 |
| C=C(O)/C(N)=N\OC(C)=S | 12 |
| C=CSCC(=O)/C(N)=N\O | 14 |
| C=CO/N=C(/N)C(=O)CS | 19 |
| C=CSCC(=O)C(N)N=O | 33 |

---

| isomer | energy |
|---|---|
| O=C1[SiH2]CS1 | 0 |
| O=C=[SiH]CS | 25 |
| O=C[SiH2]C=S | 30 |

---

| isomer | energy |
|---|---|
| CC[C@]1(N)CC[C@]1(C)F | 0 |
| C=C(F)C(N)(CC)CC | 2 |
| C=C(F)C(C)(CC)CN | 4 |
| CCC1(CC)NC1(C)F | 7 |

---

| isomer | energy |
|---|---|
| C=CCB1CO1 | 0 |
| C=CC[BH2-]C#[O+] | 6 |
| C=CCBC=O | 24 |

---

| isomer | energy |
|---|---|
| CC[C@]1(C)CN[C@]1(N)C#N | 0 |
| C[C@]1(C=N)CC[C@]1(N)C=N | 12 |
| CCC(C)(C=N)C(N)=C=N | 19 |

---

| isomer | energy |
|---|---|
| C#CCCC(N=O)C(N)=O | 0 |
| C#CCCC1=NOC1(N)O | 10 |
| C#CCCC(N=O)C(=N)O | 13 |
| N[C@]1(O)C=C=CC[C@@H]1N=O | 33 |

---

| isomer | energy |
|---|---|
| NC(=O)CBc1ccncc1 | 0 |
| N=C1CB[C@H]2C=CN=C[C@@H]2O1 | 41 |
| N=C1CBC2(C=CN=CC2)O1 | 43 |

---

| isomer | energy |
|---|---|
| C/C=C1/BOB(O)C1 | 0 |
| C/C=C1\BCB(O)O1 | 35 |
| CC#CBCB(O)O | 42 |
| CC#CB(O)CBO | 43 |
| B=C1CB(O)OC1C | 66 |

---

| isomer | energy |
|---|---|
| C=C[C@@]1(F)C#CC=C(F)[C@H]1Br | 0 |
| CC1C(F)=C1C#C/C(F)=C/Br | 8 |
| C[C@H]1C2=C=C=C(F)[C@@H](Br)[C@]21F | 32 |
| C[C@H]1C2=C1[C@H](Br)C(F)(F)C#C2 | 36 |